[1,3] shift of a group, calculated barrier and reaction energy (gas phase, electronic energies; closed-shell steps only; machine-learned potential)

barrier, reaction energy in eV
- CCC1=CN1C → CCC1=NC1C: 2.67 ± 0.09, -1.82 ± 0.02
- FC1CC(Cl)=N1 → FC1(Cl)CC=N1: 2.83 ± 0.02, 0.14 ± 0.02
- COC1=CCNOC1 → CC1CNOCC1=O: 3.28 ± 0.09, -0.90 ± 0.02
- C=C1CCOC(=C)C1 → C=C1CCCC(=O)C1: 3.34 ± 0.09, -0.95 ± 0.01
- CCN(C#N)C(N)=O → CC/N=C(\N)OC#N: 2.65 ± 0.02, 1.42 ± 0.02
- C#C/C=C(/[O-])O → [CH-]=C(O)C=C=O: 2.56 ± 0.01, 1.88 ± 0.01
- C/C=C(/SCN)C(C)=N → CC(=N)C(=S)C(C)CN: 2.28 ± 0.03, -0.13 ± 0.03